Calculated reactions, lowest barriers found (electronic energies, gas phase; relative to separate molecules; products apart, ions in contact; closed-shell steps only; from a machine-learned potential)

CCC/C(C)=C\OC
  COCC1(C)CCC1   ΔE = +25 ± 1 kJ/mol, barrier 436 ± 1 kJ/mol
  C/C=C(\CCC)OC   ΔE = -11 ± 1 kJ/mol, barrier 546 ± 1 kJ/mol

---

CO[C@@H]1N=C[C@H]1CN
  CO/C=N/C=C/CN   ΔE = -70 ± 2 kJ/mol, barrier 111 ± 2 kJ/mol
  C=O.NCC1C=NC1   ΔE = +63 ± 2 kJ/mol, barrier 221 ± 2 kJ/mol
  C=N.COC1C=CN1   ΔE = +139 ± 2 kJ/mol, barrier 237 ± 2 kJ/mol
  CO[C@@H]1N[C@H]2NC[C@H]21   ΔE = +37 ± 2 kJ/mol, barrier 256 ± 2 kJ/mol
  C#N.CO/C=C/CN   ΔE = +2 ± 2 kJ/mol, barrier 267 ± 2 kJ/mol
  [C-]#[N+]C(CCN)OC   ΔE = -33 ± 2 kJ/mol, barrier 304 ± 2 kJ/mol

---

CCC(Br)C(C)=C=C=O
  Br.C/C=C/C(C)=C=C=O   ΔE = +66 ± 3 kJ/mol, barrier 214 ± 9 kJ/mol
  Br.C/C=C\C(C)=C=C=O   ΔE = +81 ± 3 kJ/mol, barrier 236 ± 9 kJ/mol
  C/C=C\Br.CC#CC=O   ΔE = +118 ± 3 kJ/mol, barrier 255 ± 3 kJ/mol
  C=C(C=C=O)C(Br)CC   ΔE = -55 ± 3 kJ/mol, barrier 265 ± 3 kJ/mol
  CCC(C)C(Br)=C=C=O   ΔE = +3 ± 3 kJ/mol, barrier 288 ± 9 kJ/mol
  C[C@@H]1C(=C=O)[C@H](C)[C@H]1Br   ΔE = -27 ± 3 kJ/mol, barrier 306 ± 9 kJ/mol
  CC1=CC(=O)[C@@H](C)[C@H]1Br   ΔE = -164 ± 3 kJ/mol, barrier 411 ± 3 kJ/mol

---

C/C=N/C=C\O.CCOP(F)F
  C/C=N/[C@@H](CO)[C@@H](C)OP(F)F   ΔE = -66 ± 4 kJ/mol, barrier 274 ± 9 kJ/mol
  CC=[N+]=CC(O)CC.[O-]P(F)F   ΔE = +51 ± 4 kJ/mol, barrier 342 ± 4 kJ/mol

---

C[C@@H]1C[C@@](C)(F)/C1=C/Cl
  C=C1CC(C)/C1=C\Cl.F   ΔE = +67 ± 3 kJ/mol, barrier 252 ± 3 kJ/mol
  CC1=C([C@@H](F)Cl)[C@H](C)C1   ΔE = +13 ± 3 kJ/mol, barrier 264 ± 3 kJ/mol

---

C=C1NC1C=O
  N=C1CC1C=O   ΔE = -24 ± 2 kJ/mol, barrier 136 ± 9 kJ/mol
  C=C=N/C=C\O   ΔE = -42 ± 2 kJ/mol, barrier 138 ± 2 kJ/mol
  C=C=[NH+]/C=C/[O-]   ΔE = +101 ± 2 kJ/mol, barrier 163 ± 2 kJ/mol
  C=C1NC=CO1   ΔE = -96 ± 2 kJ/mol, barrier 171 ± 2 kJ/mol
  C=C=NCC=O   ΔE = -44 ± 2 kJ/mol, barrier 232 ± 2 kJ/mol
  C=C/N=C\C=O   ΔE = -61 ± 2 kJ/mol, barrier 289 ± 2 kJ/mol
  C=C1N/C1=C/O   ΔE = +81 ± 2 kJ/mol, barrier 298 ± 2 kJ/mol

---

OCCONC1=NCCC1
  CCCN=C=NOCCO   ΔE = +115 ± 3 kJ/mol, barrier 405 ± 3 kJ/mol
  OCCONC1=CCCN1   ΔE = +62 ± 3 kJ/mol, barrier 412 ± 3 kJ/mol
  OCCON[C@@]12C[C@@H]1CN2   ΔE = +203 ± 3 kJ/mol, barrier 432 ± 3 kJ/mol

---

C=C(C)C/C(C)=C\O
  CC1(C)CC1(C)C=O   ΔE = -11 ± 1 kJ/mol, barrier 136 ± 2 kJ/mol
  CC1=COC(C)(C)C1   ΔE = -56 ± 1 kJ/mol, barrier 197 ± 1 kJ/mol
  C=C(C)CC(C)C=O   ΔE = -25 ± 1 kJ/mol, barrier 233 ± 1 kJ/mol

---

C=C=CCCP.CO/C(Br)=C/O
  C=C(CCCP)C(Br)(C=O)OC   ΔE = -183 ± 4 kJ/mol, barrier 118 ± 4 kJ/mol

---

B/C=C1\CC1C.NC(N)=C(O)O
  [BH2-]=C[C@@]1(C(O)(O)C(N)=[NH2+])C[C@H]1C   ΔE = -93 ± 4 kJ/mol, barrier 15 ± 4 kJ/mol

---

C[C@@H]1[C@@H](C=O)[C@]1(N)O
  CC(/C=C\O)C(=N)O   ΔE = -52 ± 2 kJ/mol, barrier 35 ± 2 kJ/mol
  CC(CC=O)C(N)=O   ΔE = -139 ± 2 kJ/mol, barrier 109 ± 3 kJ/mol
  CC(/C=C/O)C(N)=O   ΔE = -94 ± 2 kJ/mol, barrier 139 ± 3 kJ/mol
  C=CC(N)(O)/C=C/O   ΔE = +27 ± 2 kJ/mol, barrier 268 ± 2 kJ/mol

---

N/C(N=O)=C1/CO1
  NC1=C([O-])C[N+]1=O   ΔE = -159 ± 2 kJ/mol, barrier 75 ± 4 kJ/mol
  NC1=NOCC1=O   ΔE = -240 ± 2 kJ/mol, barrier 77 ± 2 kJ/mol
  NC1=NOC12CO2   ΔE = -46 ± 2 kJ/mol, barrier 108 ± 2 kJ/mol